Calculated reactions, lowest barriers found (gas phase, electronic energies; machine-learned potential, ±0.012 eV)

From COC/C=C(\C)[O-]

| product | barrier (eV) | reaction energy (eV) | kind |
|---|---|---|---|
| [CH2-]/C(O)=C\COC | 2.08 | 1.15 | [1,3] hydrogen shift |
| COC/[C-]=C(\C)O | 2.59 | 1.73 | [1,3] hydrogen shift |
| [CH2-]OC/C=C(\C)O | 2.86 | 2.56 | [1,6] hydrogen shift |